Loss of formaldehyde, calculated reaction energy and barrier (electronic energies, gas phase; products apart; closed-shell steps only)

(reaction energy, barrier; kcal/mol)
- COC(C=S)C(C)=S → C=O.CC(=S)/C=C/S: 3.4 ± 0.6, 41.6 ± 0.6
- C=C=C(CCO)C(C)N → C=CC(=C)C(C)N.C=O: 6.6 ± 0.6, 41.4 ± 0.6
- CCC(/N=C/S)OC → C=O.CC/C=N/CS: 17.5 ± 0.6, 51.2 ± 0.6
- OC1C=COCO1 → C=O.O=CCC=O: 19.1 ± 0.3, 62.8 ± 0.3
- OCCc1cncs1 → C=C1CN=CS1.C=O: 37.8 ± 0.6, 54.3 ± 0.6
- OC[C@H]1C[C@@H](F)CP1 → C=O.FC1CCPC1: 19.1 ± 0.6, 93.3 ± 0.6
- COCc1cncs1 → C=C1CN=CS1.C=O: 26.2 ± 0.6, 58.1 ± 0.6
- CC(C=S)OCO → C=O.CC(O)C=S: 14.2 ± 0.5, 48.9 ± 0.5
- CC1=NC(C)(C=O)CC1(C)C → C=C1CC(C)(C)C(C)=N1.C=O: 30.0 ± 0.8, 77.4 ± 0.8
- CNCN(C=O)OC → C=O.CNC/N=C\O: -13.1 ± 0.6, 57.5 ± 0.6
- O=C[NH+]1O[BH-]1CCl → C=O.ClCB1NO1: 21.4 ± 0.5, 47.7 ± 0.5
- OCC/C=[NH+]/[B-](F)(F)F → C=C[NH2+][B-](F)(F)F.C=O: 27.1 ± 0.6, 46.4 ± 0.6
- COC1(/C(C)=C/O)CC=N1 → C/C(CO)=C1/CC=N1.C=O: 18.4 ± 0.7, 55.9 ± 0.7
- N#CN(C=O)CO → C=O.N=C=NC=O: 27.7 ± 0.5, 45.9 ± 0.5
- C=C(C)/C(=C\CO)CO → C=O.CC(C)=C=CCO: 28.8 ± 0.4, 52.3 ± 0.4
- CC(CO)CCS → C=O.CCCCS: 18.8 ± 0.5, 92.6 ± 0.5
- N#CN(C=O)CO → C=O.N#C/N=C/O: 24.5 ± 0.5, 29.3 ± 0.5